Computed reactions and barriers (gas phase, electronic energies; relative to separate molecules; products apart, ions in contact; closed-shell steps only; from a machine-learned potential)

C=CC/[CH:1]=[CH:2]/F.C=[C:3]=C[PH:4]C>>C=CC[CH2:1][CH:2](F)[C:3](=C)/C=[P:4]\C
broken P4–H5; formed C1–H5, C2–C3
energy change -39 ± 1 kcal/mol, Ea = 27 ± 1 kcal/mol

---

CC1([CH:2]=[CH2:1])C(=O)[CH2:4]N=[N:3]1>>C[C@]12C(=O)[CH:4]=N[N:3]1[C@H:2]2[CH3:1]
broken C4–H5; formed C1–H5, C2–N3
energy change 4 ± 1 kcal/mol, Ea = 45 ± 1 kcal/mol

C[C:3]1([CH:2]=[CH2:1])N=[N:4]CC1=O>>C[C:3]1=N[NH:4]CC1=O.[CH:1]#[CH:2]
broken C1–H5, C2–C3; formed N4–H5
energy change 30 ± 1 kcal/mol, Ea = 66 ± 1 kcal/mol

C[C:3]1([CH:2]=[CH2:1])N=NCC1=[O:4]>>C[C:3]1=C([OH:4])CN=N1.[CH:1]#[CH:2]
broken C1–H5, C2–C3; formed O4–H5
energy change 43 ± 1 kcal/mol, Ea = 69 ± 1 kcal/mol

C=C[C:1]1(C)N=N[CH2:2][C:3]1=O>>C=C/[C:1](C)=N/N=[CH:2]\[CH:3]=O
broken C1–C3, C2–H4; formed C3–H4
energy change 10 ± 1 kcal/mol, Ea = 74 ± 2 kcal/mol

C=C[C:1]1(C)N=N[CH2:2][C:3]1=O>>C=C/[C:1](C)=N\N=[CH:2]/[CH:3]=O
broken C1–C3, C2–H4; formed C3–H4
energy change 10 ± 1 kcal/mol, Ea = 74 ± 2 kcal/mol

---

C=NN(C)[C@](C)(CO)[C@H:1]([F:2])[SH:3]>>C=NN(C)C(C)(CO)[CH:1]=[S:3].[FH:2]
broken C1–F2, S3–H4; formed F2–H4
energy change 12 ± 1 kcal/mol, Ea = 46 ± 1 kcal/mol

C=NN(C)[C@:1](C)(CO)[C@H:2](F)[SH:3]>>C=NN(C)[CH:1](C)CO.F[CH:2]=[S:3]
broken C1–C2, S3–H4; formed C1–H4
energy change 23 ± 1 kcal/mol, Ea = 78 ± 1 kcal/mol

---

O/[CH:4]=C/[O:3][C:2](=S)C#[N:1]>>O[CH:4](C=[O:3])[N:1]=C=[C:2]=S
broken C2–O3; formed N1–C4
energy change 26 ± 2 kcal/mol, Ea = 50 ± 2 kcal/mol

N#C[C:1](=S)[O:2]/C=[CH:3]/O>>N#C[C:1](=S)[CH:3](O)C=[O:2]
broken C1–O2; formed C1–C3
energy change -10 ± 1 kcal/mol, Ea = 51 ± 1 kcal/mol

N#CC(=S)O/[CH:1]=C/[OH:2]>>N#CC(=S)O[CH2:1]C=[O:2]
broken O2–H3; formed C1–H3
energy change -9 ± 1 kcal/mol, Ea = 60 ± 1 kcal/mol

O/[CH:4]=[CH:3]/OC(=S)[C:2]#[N:1]>>O[C@H:4]1[N:1]=[C:2]2C(=S)O[C@@H:3]21
formed N1–C4, C2–C3
energy change 53 ± 1 kcal/mol, Ea = 81 ± 1 kcal/mol

N#CC(=S)[O:1]/[CH:2]=[CH:3]/O>>N#CC(=S)[OH:1].O[C:3]#[CH:2]
broken O1–C2, C3–H4; formed O1–H4
energy change 34 ± 1 kcal/mol, Ea = 83 ± 1 kcal/mol

---

CCCC(CC[OH:3])[C:2]#[CH:1]>>CCCC1CC[O:3][C:2]1=[CH2:1]
broken O3–H4; formed C1–H4, C2–O3
energy change -28 ± 1 kcal/mol, Ea = 58 ± 1 kcal/mol

C#CC(CCC)[CH2:1][CH2:2][OH:3]>>C#CC(CCC)[CH:1]=[CH2:2].[OH2:3]
broken C1–H4, C2–O3; formed O3–H4
energy change 13 ± 1 kcal/mol, Ea = 73 ± 1 kcal/mol

---

C/C(=C(\Br)[OH:1])[CH:2](O)[F:3]>>C/C(C(Br)=[O:1])=[CH:2]\O.[FH:3]
broken O1–H4, C2–F3; formed F3–H4
energy change -6 ± 1 kcal/mol, Ea = 18 ± 1 kcal/mol

C/C(=C(\Br)[OH:1])[CH:2](F)[OH:3]>>C/C(C(Br)=[O:1])=[CH:2]\F.[OH2:3]
broken O1–H4, C2–O3; formed O3–H4
energy change 0 ± 1 kcal/mol, Ea = 30 ± 1 kcal/mol

C/C(=C(\Br)[OH:1])[CH:2](F)[OH:3]>>C/C(C(Br)=[O:1])=[CH:2]/F.[OH2:3]
broken O1–H4, C2–O3; formed O3–H4
energy change 5 ± 1 kcal/mol, Ea = 32 ± 1 kcal/mol

C/C(=C(/O)Br)[CH:1]([OH:2])[F:3]>>C/C(=C(/O)Br)[CH:1]=[O:2].[FH:3]
broken C1–F3, O2–H4; formed F3–H4
energy change -1 ± 1 kcal/mol, Ea = 39 ± 1 kcal/mol

C/C(C(O)F)=[C:1](/[OH:2])[Br:3]>>CC(C(O)F)=[C:1]=[O:2].[BrH:3]
broken C1–Br3, O2–H4; formed Br3–H4
energy change 11 ± 1 kcal/mol, Ea = 46 ± 1 kcal/mol

C/C(=C(\Br)[OH:1])[CH:2](O)F>>C/C(C(Br)=[O:1])=[C:2](/O)F.[H:3][H:4]
broken O1–H3, C2–H4; formed H3–H4
energy change 8 ± 1 kcal/mol, Ea = 59 ± 1 kcal/mol

---

C1NC1C[CH:2]=[S:1].OC(S)C(=[CH2:3])[SH:4]>>O[C@H](S)C([CH2:3][S:1][CH2:2]C[C@@H]1CN1)=[S:4]
broken S4–H5; formed S1–C3, C2–H5
energy change -25 ± 1 kcal/mol, Ea = 17 ± 1 kcal/mol

C1NC1C[CH:2]=[S:1].C=C(C(O)S)[SH:3]>>C=C([C@H](O)S)[S:3][S:1][CH2:2]C[C@@H]1CN1
broken S3–H4; formed S1–S3, C2–H4
energy change -26 ± 1 kcal/mol, Ea = 50 ± 1 kcal/mol

---

CC(C)C(C)(C)[C:1]#[C:2][C:3](=O)[F:4]>>CC(C)C(C)(C)[C:1]1=[C:2]([F:4])[C:3]1=O
broken C3–F4; formed C1–C3, C2–F4
energy change 25 ± 1 kcal/mol, Ea = 62 ± 1 kcal/mol

CC(C)C(C)([CH3:1])[C:2]#CC(F)=[O:3]>>CC(C)C1(C)[CH2:1][C:2]1=C=C(F)[OH:3]
broken C1–H4; formed C1–C2, O3–H4
energy change 40 ± 1 kcal/mol, Ea = 78 ± 1 kcal/mol

CC(C)C(C)([CH3:1])[C:2]#[C:3]C(=O)F>>CC(C)C1(C)[CH2:1]/[C:2]1=[CH:3]/C(=O)F
broken C1–H4; formed C1–C2, C3–H4
energy change -3 ± 1 kcal/mol, Ea = 85 ± 2 kcal/mol

---

CN1OO/C1=[N:4]\C.S=C=[N:1][CH2:2][SH:3]>>C[N+]1=C([NH:4]C)OO1.[CH2:2]=[S:3].[S-]C#[N:1]
broken N1–C2, S3–H5; formed H5–N4
energy change 19 ± 1 kcal/mol, Ea = 29 ± 1 kcal/mol

CN1OO/[C:4]1=N\[CH3:3].SCN=[C:2]=[S:1]>>CN1OO[C:4]1(N=[CH2:3])/[C:2](=N\CS)[SH:1]
broken C3–H5; formed S1–H5, C2–C4
energy change 10 ± 1 kcal/mol, Ea = 58 ± 1 kcal/mol

---

C/C([O:1][NH:2][S:3][N:4]=O)=[C:5]1\CO1>>CC(=[O:1])[C:5]1([S+:3]=[NH:2])CO1.O=[N-:4]
broken O1–N2, S3–N4; formed S3–C5
energy change -31 ± 2 kcal/mol, Ea = 8 ± 1 kcal/mol

C/C(O[NH:1]S[N:2]=O)=C1\CO1>>C/C(O/[N:1]=[S+]/[NH:2][O-])=C1\CO1
broken N1–H3; formed N2–H3
energy change 27 ± 2 kcal/mol, Ea = 35 ± 1 kcal/mol

C1O/[C:4]1=C(\ONS[N:2]=[O:3])[CH3:1]>>C1O[C:4]12C(=[CH2:1])ONS[NH:2][O:3]2
broken C1–H5; formed N2–H5, O3–C4
energy change -13 ± 1 kcal/mol, Ea = 47 ± 1 kcal/mol

---

F[C:1]1=[C:2](Br)CC1.O=[C:3]=C(F)C=[NH:4]>>O=[C:3]1C(F)=C[NH:4][C@@:2]2(Br)CC[C@:1]21F
formed C1–C3, C2–N4
energy change -58 ± 1 kcal/mol, Ea = 24 ± 1 kcal/mol

---

CON(C)[CH2:1][CH:2](C)[Cl:3]>>CON(C)/[CH:1]=[CH:2]/C.[ClH:3]
broken C1–H4, C2–Cl3; formed Cl3–H4
energy change 19 ± 1 kcal/mol, Ea = 58 ± 1 kcal/mol

CC(Cl)[CH2:3][N:2](C)[O:1]C>>CC(Cl)/[CH:3]=[N:2]/C.C[OH:1]
broken O1–N2, C3–H4; formed O1–H4
energy change -18 ± 1 kcal/mol, Ea = 58 ± 1 kcal/mol

CON(C)C[CH:1]([CH3:2])[Cl:3]>>CON(C)C[CH:1]=[CH2:2].[ClH:3]
broken C1–Cl3, C2–H4; formed Cl3–H4
energy change 22 ± 1 kcal/mol, Ea = 58 ± 1 kcal/mol

CC(Cl)C[N:2]([O:1]C)[CH3:3]>>CC(Cl)C[N:2]=[CH2:3].C[OH:1]
broken O1–N2, C3–H4; formed O1–H4
energy change -15 ± 1 kcal/mol, Ea = 60 ± 1 kcal/mol